Easiest reactions found, calculated (gas phase, electronic energies; products apart; machine-learned potential, ±0.03 eV)

Reactions of COC(C)C1=NC=CC1

| product | barrier (eV) | reaction energy (eV) | kind |
|---|---|---|---|
| CO[C@H](C)[C@H]1C=CC=N1 | 1.25 | 0.06 | [1,5] hydrogen shift |
| CO[C@H](C)[C@@H]1C=CC=N1 | 1.28 | 0.05 | [1,5] hydrogen shift |
| COC(C)C1=CCC=N1 | 1.31 | 0.05 | [1,5] hydrogen shift |
| C/C=C1\CC=CN1.C=O | 2.35 | 0.80 | loss of formaldehyde |
| C[C@H]1OC[C@@]12CCC=N2 | 2.87 | 0.13 |  |
| CO[C@H]1C[C@@]12CCC=N2 | 3.06 | 0.59 |  |
| CO[C@H]1C[C@]12CCC=N2 | 3.14 | 0.68 |  |

Reactions of C=C1CC(=C)C1(O)O

| product | barrier (eV) | reaction energy (eV) | kind |
|---|---|---|---|
| C=C1CC(=C)C1=O.O | 1.82 | 0.07 | loss of water |
| C=C1C[C@]2(C)O[C@]12O | 2.86 | 0.44 |  |
| C=C1[C@H]2C[C@H]2C1(O)O | 2.86 | 0.14 |  |